[1,6] hydrogen shift, calculated barrier (gas phase, electronic energies; closed-shell steps only; ±2 kJ/mol)

barrier in kJ/mol
C=NCCN=C=N → C=[NH+]CCN=C=[N-]: 132
C=CN(C)/C=C1\C[SiH2]1 → C/C=[N+](/C)[CH-]C1=C[SiH2]1: 141
C=C=C(SC)C(=O)C#CBr → C#C/C(=[S+]/C)C([O-])=C=CBr: 215
[BH3-][N+]#CC/C=N/C → [BH3-]N[C]CC=[N+]=C: 296
C=CC#C/C(N)=C/N → CC=C=C=C(N)[C]N: 320